Easiest reactions found, calculated (gas phase, no zero-point energy; relative to separate molecules; products apart, ions in contact; closed-shell steps only; from a machine-learned potential)

{
 "reactant": "C[C@]12CS[C@H]1C=C=CO2",
 "reactions_kcal_mol": [
  {
   "product": "C#C/C=C/SCC(C)=O",
   "barrier": 31,
   "reaction_energy": -24,
   "error": 1
  },
  {
   "product": "C#CC=O.CC1=CSC1",
   "barrier": 39,
   "reaction_energy": 10,
   "error": 1,
   "type": "retro-[4+2] cycloaddition"
  }
 ]
}

{
 "reactant": "C[C@H]1C(N)=C2C[C@@H]21",
 "reactions_kcal_mol": [
  {
   "product": "C=CC(C)C1=[C-][NH2+]1",
   "barrier": 22,
   "reaction_energy": 14,
   "error": 1
  },
  {
   "product": "C/C=C/CC#CN",
   "barrier": 26,
   "reaction_energy": -32,
   "error": 1
  },
  {
   "product": "C/C=C(\\N)C1=CC1",
   "barrier": 32,
   "reaction_energy": -24,
   "error": 1,
   "type": "ring opening"
  },
  {
   "product": "C[C@H]1C(=N)[C@@H]2C[C@H]12",
   "barrier": 35,
   "reaction_energy": -43,
   "error": 1,
   "type": "[1,3] hydrogen shift"
  }
 ]
}

{
 "reactant": "C=C1SCC=CC1C",
 "reactions_kcal_mol": [
  {
   "product": "C=C[C@H]1CC(=S)[C@@H]1C",
   "barrier": 48,
   "reaction_energy": 17,
   "error": 1,
   "type": "[3,3] sigmatropic shift"
  },
  {
   "product": "C=C[C@H]1CC(=S)[C@H]1C",
   "barrier": 50,
   "reaction_energy": 19,
   "error": 1,
   "type": "[3,3] sigmatropic shift"
  },
  {
   "product": "C[C@H]1[C@H]2[C@@H]3CS[C@@]21C3",
   "barrier": 70,
   "reaction_energy": 54,
   "error": 2
  },
  {
   "product": "CC1=[S+][CH-]C=CC1C",
   "barrier": 73,
   "reaction_energy": 20,
   "error": 1,
   "type": "[1,4] hydrogen shift"
  }
 ]
}

{
 "reactant": "C=C1CC1(O)Cl",
 "reactions_kcal_mol": [
  {
   "product": "C=C1CC1=O.Cl",
   "barrier": 43,
   "reaction_energy": 17,
   "error": 1,
   "type": "loss of hydrogen chloride"
  },
  {
   "product": "C=C(O)C(=C)Cl",
   "barrier": 51,
   "reaction_energy": -25,
   "error": 1
  },
  {
   "product": "C=C1C=C1O.Cl",
   "barrier": 57,
   "reaction_energy": 29,
   "error": 1,
   "type": "loss of hydrogen chloride"
  },
  {
   "product": "O[C@@]12C[C@]1(Cl)C2",
   "barrier": 60,
   "reaction_energy": 13,
   "error": 1
  }
 ]
}

{
 "reactant": "N=CC(O)=C=O.O=C1O/C1=C\\S",
 "reactions_kcal_mol": [
  {
   "product": "N/C=C(/O)C#[O+].O=C1O/C1=C\\[S-]",
   "barrier": 7,
   "reaction_energy": 4,
   "error": 1,
   "type": "hydrogen transfer between molecules"
  },
  {
   "product": "O=C([O-])C1=[NH+]C=C(O)C(=O)C1S",
   "barrier": 27,
   "reaction_energy": -78,
   "error": 1
  }
 ]
}

{
 "reactant": "O=C(F)/N=N\\C(O)=[NH+]/[O-].OC1CC=C1F",
 "reactions_kcal_mol": [
  {
   "product": "N#N.O=C(F)[C@H]1C[C@H](O)[C@@]1(F)/C(O)=[NH+]\\[O-]",
   "barrier": 41,
   "reaction_energy": -98,
   "error": 2
  }
 ]
}

{
 "reactant": "C=C(F)OC(C)C",
 "reactions_kcal_mol": [
  {
   "product": "C=CC.CC(=O)F",
   "barrier": 38,
   "reaction_energy": -6,
   "error": 1,
   "type": "loss of propene"
  },
  {
   "product": "C=C(O)F.C=CC",
   "barrier": 62,
   "reaction_energy": 19,
   "error": 1,
   "type": "loss of propene"
  },
  {
   "product": "CC(C)CC(=O)F",
   "barrier": 65,
   "reaction_energy": -30,
   "error": 2,
   "type": "[1,3] shift of a group"
  },
  {
   "product": "C#CF.CC(C)O",
   "barrier": 88,
   "reaction_energy": 54,
   "error": 1
  },
  {
   "product": "C[C@H]1C[C@](C)(F)O1",
   "barrier": 94,
   "reaction_energy": -7,
   "error": 1
  }
 ]
}

{
 "reactant": "CCC(C)SC=S",
 "reactions_kcal_mol": [
  {
   "product": "C=CCC.S=CS",
   "barrier": 44,
   "reaction_energy": 25,
   "error": 1
  },
  {
   "product": "C/C=C\\C.S=CS",
   "barrier": 45,
   "reaction_energy": 24,
   "error": 1
  },
  {
   "product": "CC(S)CCC=S",
   "barrier": 82,
   "reaction_energy": 6,
   "error": 1
  }
 ]
}

{
 "reactant": "CN(N)C#C/C(=C/N)SCl",
 "reactions_kcal_mol": [
  {
   "product": "CN(N)C#CC(=S)C=N.Cl",
   "barrier": 19,
   "reaction_energy": 12,
   "error": 1,
   "type": "loss of hydrogen chloride"
  }
 ]
}

{
 "reactant": "CC(=O)OCC(C)C",
 "reactions_kcal_mol": [
  {
   "product": "C=C(C)C.CC(=O)O",
   "barrier": 55,
   "reaction_energy": 13,
   "error": 1,
   "type": "loss of acetic acid"
  },
  {
   "product": "C=C(O)OCC(C)C",
   "barrier": 74,
   "reaction_energy": 26,
   "error": 1,
   "type": "[1,3] hydrogen shift"
  },
  {
   "product": "C=C=O.CC(C)CO",
   "barrier": 77,
   "reaction_energy": 41,
   "error": 1,
   "type": "loss of ketene"
  },
  {
   "product": "C[C@H]1CO[C@](C)(O)C1",
   "barrier": 88,
   "reaction_energy": 8,
   "error": 1
  },
  {
   "product": "C=O.CC(=O)C(C)C",
   "barrier": 99,
   "reaction_energy": 32,
   "error": 1,
   "type": "loss of formaldehyde"
  },
  {
   "product": "CC(C)C=O.C[C]O",
   "barrier": 106,
   "reaction_energy": 81,
   "error": 1
  },
  {
   "product": "C.CC1COC(=O)C1",
   "barrier": 109,
   "reaction_energy": 7,
   "error": 1,
   "type": "loss of methane"
  }
 ]
}

{
 "reactant": "CN(C)CC1CS1",
 "reactions_kcal_mol": [
  {
   "product": "CN(C)C/C=C/S",
   "barrier": 57,
   "reaction_energy": 4,
   "error": 2
  },
  {
   "product": "CN(C)C/C=C\\S",
   "barrier": 58,
   "reaction_energy": 3,
   "error": 2
  },
  {
   "product": "C=CCSN(C)C",
   "barrier": 58,
   "reaction_energy": 9,
   "error": 2
  },
  {
   "product": "C=C(S)CN(C)C",
   "barrier": 59,
   "reaction_energy": -1,
   "error": 2
  },
  {
   "product": "CN(C)/C=C/CS",
   "barrier": 60,
   "reaction_energy": -2,
   "error": 1
  },
  {
   "product": "CN(C)/C=C\\CS",
   "barrier": 61,
   "reaction_energy": 2,
   "error": 1
  }
 ]
}

{
 "reactant": "CC(CS)SC(C)(C)Cl",
 "reactions_kcal_mol": [
  {
   "product": "C=C(C)SC(C)CS.Cl",
   "barrier": 37,
   "reaction_energy": 19,
   "error": 1,
   "type": "loss of hydrogen chloride"
  },
  {
   "product": "C=CCS.CC(C)(S)Cl",
   "barrier": 72,
   "reaction_energy": 25,
   "error": 1
  },
  {
   "product": "C=S.CCSC(C)(C)Cl",
   "barrier": 81,
   "reaction_energy": 27,
   "error": 1
  }
 ]
}